Easiest reactions found, calculated (gas phase, electronic energies; reactants and products apart; closed-shell steps only; from a machine-learned potential)

reactant: CN=C=C(C)/C(=C/Cl)OC
product: C/N=C1/C(C)=C(OC)C1Cl
reaction energy: -42 ± 3 kJ/mol
barrier: 90 ± 3 kJ/mol

reactant: CN=C=C(C)/C(=C/Cl)OC
product: C=NC1=C(C)C1(CCl)OC
reaction energy: +90 ± 3 kJ/mol
barrier: 230 ± 3 kJ/mol

reactant: CCC(=N)[SiH3].CNC(=S)N=O
product: CC/C([SiH3])=[NH+]/C([S-])(N=O)NC
reaction energy: +5 ± 3 kJ/mol
barrier: 76 ± 3 kJ/mol

reactant: CCC(=N)[SiH3].CNC(=S)N=O
product: CCC(=N)[SiH2]O/N=C(/S)NC
reaction energy: -234 ± 3 kJ/mol
barrier: 146 ± 3 kJ/mol

reactant: CCC(=N)[SiH3].CNC(=S)N=O
product: CCC(=[SiH2])NSC(N=O)NC
reaction energy: +109 ± 3 kJ/mol
barrier: 199 ± 3 kJ/mol

reactant: C#CC(=C)C(N)CCl
product: C#CC(=C)C(=C)N.Cl
reaction energy: +47 ± 2 kJ/mol
barrier: 259 ± 2 kJ/mol

reactant: C#CC(=C)C(N)CCl
product: C=C1NC(CCl)C1=C
reaction energy: -31 ± 2 kJ/mol
barrier: 324 ± 2 kJ/mol

reactant: C#CC(=C)C(N)CCl
product: CC1=C=CNC1CCl
reaction energy: +70 ± 2 kJ/mol
barrier: 358 ± 2 kJ/mol

reactant: CC1=C(Cl)[C@@H]2CO[C@@H](NN2)O1
product: C/C(O)=C(\Cl)C1COC=NN1
reaction energy: -15 ± 3 kJ/mol
barrier: 134 ± 3 kJ/mol

reactant: CC1=C(Cl)[C@@H]2CO[C@@H](NN2)O1
product: CC(=O)[C@H](Cl)[C@@H]1COC=NN1
reaction energy: -53 ± 3 kJ/mol
barrier: 162 ± 3 kJ/mol

reactant: CC1=C(Cl)[C@@H]2CO[C@@H](NN2)O1
product: C[C@H]1O[C@H](N=N)OCC=C1Cl
reaction energy: +51 ± 3 kJ/mol
barrier: 245 ± 3 kJ/mol

reactant: CC1=C(Cl)[C@@H]2CO[C@@H](NN2)O1
product: CC1=C(Cl)C(CO)NN=CO1
reaction energy: +28 ± 3 kJ/mol
barrier: 260 ± 3 kJ/mol

reactant: CC1=C(Cl)[C@@H]2CO[C@@H](NN2)O1
product: CC(=O)[C@@]1(Cl)N[C@H]1COC=N
reaction energy: -36 ± 3 kJ/mol
barrier: 297 ± 9 kJ/mol

reactant: CC1=C(Cl)[C@@H]2CO[C@@H](NN2)O1
product: CC1=C(Cl)[C-]2COC(N[NH2+]2)O1
reaction energy: +222 ± 3 kJ/mol
barrier: 342 ± 3 kJ/mol

reactant: O=C1OC([SiH2]F)C1=S
product: O=C1OC=C1S[SiH2]F
reaction energy: -24 ± 2 kJ/mol
barrier: 133 ± 2 kJ/mol

reactant: O=C1OC([SiH2]F)C1=S
product: F[SiH2]C=C=S.O=C=O
reaction energy: -114 ± 2 kJ/mol
barrier: 173 ± 2 kJ/mol

reactant: O=C1OC([SiH2]F)C1=S
product: O=C1O[C@@]2([SiH2]F)S[C@@H]12
reaction energy: +6 ± 2 kJ/mol
barrier: 229 ± 2 kJ/mol

reactant: C=C[C@@]1(C)CC=N[C@]1(F)ON
product: C=CC1(C)CCN=C1F.N=O
reaction energy: +133 ± 3 kJ/mol
barrier: 243 ± 3 kJ/mol